Calculated reaction path (electronic energies, gas phase; ±0.6 kcal/mol)

CO/C(Cl)=C(\C)C(O)Br → Br.CO/C(Cl)=C(\C)C=O (loss of hydrogen bromide)

Reactant (Å):
C 0.238 -1.313 2.503
O 0.724 -0.230 1.706
C 0.690 -0.436 0.378
Cl 1.617 -1.807 -0.173
C 0.039 0.374 -0.463
C -0.804 1.511 0.027
C 0.110 0.170 -1.930
O 0.120 1.393 -2.568
Br -1.510 -0.876 -2.506
H 0.232 -0.948 3.525
H -0.772 -1.584 2.195
H 0.894 -2.177 2.420
H -1.788 1.464 -0.439
H -0.913 1.471 1.105
H -0.356 2.464 -0.249
H 0.918 -0.483 -2.241
H 0.188 1.244 -3.515

Transition state (Å), 17.2 kcal/mol above it:
C 0.476 -1.439 2.601
O 0.231 -0.346 1.701
C 0.366 -0.491 0.402
Cl 0.915 -2.001 -0.179
C 0.032 0.545 -0.431
C -0.538 1.831 0.093
C 0.143 0.336 -1.812
O -0.171 1.307 -2.614
Br -1.521 -1.219 -3.419
H 0.258 -1.036 3.582
H -0.185 -2.269 2.373
H 1.514 -1.751 2.537
H -1.447 2.069 -0.453
H -0.764 1.755 1.151
H 0.163 2.651 -0.059
H 0.564 -0.564 -2.231
H -0.407 0.859 -3.465

Product (Å), at 2.1 kcal/mol:
C 0.859 -1.158 2.789
O 0.635 -0.134 1.815
C 0.388 -0.457 0.545
Cl 0.890 -2.032 0.037
C -0.178 0.443 -0.288
C -0.611 1.791 0.206
C -0.363 0.135 -1.693
O -0.863 0.933 -2.475
Br -0.780 -0.795 -5.155
H 0.902 -0.633 3.735
H 0.038 -1.871 2.793
H 1.798 -1.671 2.601
H -1.502 2.102 -0.333
H -0.812 1.771 1.272
H 0.162 2.536 0.017
H -0.040 -0.850 -2.054
H -0.894 0.122 -4.039

Bond lengths, start to saddle to product (Å; atoms in order): C7-Br9 2.01, 2.79, 3.61; O8-H17 0.96, 0.99, 1.76; Br9-H17 2.90, 2.36, 1.45


C=CCC(O)PC → C=CC.CPC=O (loss of propene)

Reactant (Å):
C -1.084 0.235 2.888
C -1.451 0.257 1.606
C -0.913 -0.674 0.564
C 0.096 0.047 -0.331
O 1.208 0.516 0.420
P 0.814 -1.113 -1.589
C 1.772 0.101 -2.584
H -1.472 0.953 3.597
H -0.402 -0.518 3.261
H -2.140 1.024 1.265
H -0.412 -1.521 1.037
H -1.724 -1.060 -0.057
H -0.395 0.890 -0.833
H 0.865 0.910 1.228
H -0.347 -1.151 -2.399
H 2.157 -0.388 -3.478
H 2.617 0.432 -1.984
H 1.183 0.968 -2.875

Transition state (Å), 43.1 kcal/mol above it:
C -0.637 0.339 2.557
C -1.555 0.096 1.509
C -1.220 -0.804 0.502
C 0.158 0.271 -0.290
O 0.988 0.700 0.595
P 0.868 -1.040 -1.399
C 1.868 0.077 -2.470
H -0.896 1.099 3.285
H -0.144 -0.531 2.980
H -2.316 0.839 1.299
H -0.621 -1.664 0.779
H -1.917 -0.968 -0.309
H -0.472 1.019 -0.797
H 0.262 0.742 1.792
H -0.260 -1.139 -2.252
H 2.233 -0.484 -3.331
H 2.724 0.420 -1.893
H 1.304 0.940 -2.820

Product (Å), at 11.2 kcal/mol:
C -0.944 0.163 2.261
C -2.137 -0.113 1.403
C -2.207 -1.088 0.497
C 0.681 1.119 -0.640
O 1.502 1.965 -0.368
P 1.117 -0.573 -1.237
C 2.721 -0.196 -2.042
H -1.194 0.056 3.318
H -0.129 -0.521 2.030
H -2.998 0.533 1.544
H -1.372 -1.757 0.331
H -3.099 -1.247 -0.091
H -0.397 1.297 -0.479
H -0.586 1.183 2.122
H 0.246 -0.511 -2.346
H 3.004 -1.036 -2.673
H 3.473 -0.081 -1.264
H 2.686 0.718 -2.630

Changing bonds at start, saddle and product (Å; atoms numbered as listed): C3-C4 1.53, 1.92, 3.81; O5-H14 0.96, 1.40, 3.34; C1-H14 2.65, 1.25, 1.09